Lowest calculated barriers found (gas phase, no zero-point energy; products apart)

{"reactant": "C=NC(=S)C(C)(F)[SiH3]", "reactions_kj_mol": [{"product": "CC(F)([SiH3])C1=NCS1", "barrier": 93, "reaction_energy": -5, "error": 2, "type": "ring closure (ring of 4)"}, {"product": "C=[N+]([SiH3])/C([S-])=C(\\C)F", "barrier": 119, "reaction_energy": 77, "error": 2, "type": "[1,3] shift of a group"}, {"product": "C=NC(=S)C(C)[SiH2]F", "barrier": 180, "reaction_energy": -233, "error": 2}, {"product": "C=C(F)[SiH3].CN=C=S", "barrier": 220, "reaction_energy": 27, "error": 3}, {"product": "C=N[C@H]1S[SiH2][C@]1(C)F", "barrier": 223, "reaction_energy": -84, "error": 3}, {"product": "C/N=C1\\S[SiH2]C1(C)F", "barrier": 249, "reaction_energy": -120, "error": 2}, {"product": "C=NC(=S)C(=C)[SiH3].F", "barrier": 249, "reaction_energy": 27, "error": 2, "type": "loss of hydrogen fluoride"}]}


{"reactant": "C=C=NC(C=C)CO", "reactions_kj_mol": [{"product": "N#CCC/C=C\\CO", "barrier": 97, "reaction_energy": -126, "error": 2, "type": "[3,3] sigmatropic shift"}, {"product": "C=CC1COC(C)=N1", "barrier": 193, "reaction_energy": -137, "error": 2}, {"product": "C=C=N/C=C\\C.C=O", "barrier": 195, "reaction_energy": 68, "error": 2, "type": "loss of formaldehyde"}, {"product": "C=C=CCO.CC#N", "barrier": 211, "reaction_energy": 15, "error": 2}, {"product": "C=C/C=N/C=C.C=O", "barrier": 214, "reaction_energy": 35, "error": 2, "type": "loss of formaldehyde"}, {"product": "C=C=N[C@H]1CO[C@H]1C", "barrier": 297, "reaction_energy": 30, "error": 2}, {"product": "C=C=NC1CCOC1", "barrier": 312, "reaction_energy": -36, "error": 2}]}


{"reactant": "C=C1C[C@](C)(N)[C@@H]1O", "reactions_kj_mol": [{"product": "CC(=N)C/C(C)=C/O", "barrier": 171, "reaction_energy": -46, "error": 2}, {"product": "C=C(C)C(O)C(C)=N", "barrier": 189, "reaction_energy": -53, "error": 2}, {"product": "C=C(C=O)C[C-](C)[NH3+]", "barrier": 213, "reaction_energy": 186, "error": 3}, {"product": "C=C(CO)CC(C)=N", "barrier": 366, "reaction_energy": -29, "error": 2}]}


{"reactant": "CC1(C)C/C1=N\\S", "reactions_kj_mol": [{"product": "CC(C)(C#N)CS", "barrier": 173, "reaction_energy": -188, "error": 9}, {"product": "CC1(C)C/C1=[NH+]\\[S-]", "barrier": 210, "reaction_energy": 35, "error": 2, "type": "[1,2] hydrogen shift"}]}